Lowest calculated barriers found (electronic energies, gas phase; reactants and products apart; closed-shell steps only; machine-learned potential, ±0.6 kcal/mol)

Reactions of C=CC(F)P.N=C(N)CS
1. N=C(CS)NCCC(F)P; activation energy 41 kcal/mol, energy change -19 kcal/mol
2. C[C@H](SCC(=N)N)[C@H](F)P; activation energy 47 kcal/mol, energy change -25 kcal/mol
3. C[C@H](/N=C(/N)CS)[C@H](F)P; activation energy 63 kcal/mol, energy change -21 kcal/mol

* * *

Reactions of CO/C(C)=N/CC(N)=O
1. CO/C(C)=N/CC(=N)O; activation energy 47 kcal/mol, energy change 12 kcal/mol
2. CO/C(C)=[NH+]/CC(=N)[O-]; activation energy 56 kcal/mol, energy change 54 kcal/mol
3. N=C=O.[CH2-]/[NH+]=C(\C)OC; activation energy 68 kcal/mol, energy change 66 kcal/mol
4. CO[C@]1(C)N=C[C@H](N)O1; activation energy 69 kcal/mol, energy change 17 kcal/mol
5. CO/C(C)=N/C=C(\[NH3+])[O-]; activation energy 79 kcal/mol, energy change 38 kcal/mol

* * *

Reactions of C/C=C/C(C)(CC)N=O
1. C/C=C/C(C)=N/O.C=C; activation energy 44 kcal/mol, energy change 6 kcal/mol

* * *

Reactions of CC/C(=N\C)OC
1. CCC(=O)N(C)C; activation energy 55 kcal/mol, energy change -18 kcal/mol
2. CCC1(NC)CO1; activation energy 74 kcal/mol, energy change 15 kcal/mol
3. CC=C=NC.CO; activation energy 83 kcal/mol, energy change 37 kcal/mol
4. C.C=NC(=C)OC; activation energy 88 kcal/mol, energy change 28 kcal/mol

* * *

Reactions of C/C(N)=C(\F)Br.NC1=CC(F)N1
1. CC(=N)[C@](F)(Br)[C@@]1(N)C[C@H](F)N1; activation energy 24 kcal/mol, energy change -35 kcal/mol
2. CC(=N)[C@](F)(Br)[C@@]1(N)C[C@@H](F)N1; activation energy 26 kcal/mol, energy change -36 kcal/mol
3. C[C@](N)([C@H]1C(=N)N[C@@H]1F)[C@H](F)Br; activation energy 30 kcal/mol, energy change -43 kcal/mol
4. C[C@](N)([C@@H](F)Br)[C@H]1C(=N)N[C@@H]1F; activation energy 33 kcal/mol, energy change -45 kcal/mol

* * *

Reactions of OC(CCF)PF
1. FCCC1O[PH2]1F; activation energy 43 kcal/mol, energy change 12 kcal/mol
2. FCC/C=P\F.O; activation energy 55 kcal/mol, energy change 5 kcal/mol
3. FCC/C=P/F.O; activation energy 58 kcal/mol, energy change 6 kcal/mol
4. OC=[PH](F)CCF; activation energy 62 kcal/mol, energy change 24 kcal/mol
5. C=CC(O)PF.F; activation energy 65 kcal/mol, energy change 12 kcal/mol
6. F.OC(=P)CCF; activation energy 70 kcal/mol, energy change 27 kcal/mol
7. FC/C=C\PF.O; activation energy 71 kcal/mol, energy change 13 kcal/mol
8. O=C(CCF)PF.[H][H]; activation energy 91 kcal/mol, energy change 24 kcal/mol

* * *

Reactions of C=C1C(C#CC(=O)Br)N1C
1. C=NC(=C)C=C=CC(=O)Br; activation energy 29 kcal/mol, energy change -33 kcal/mol
2. C=C=[N+](C)C=C=C=C([O-])Br; activation energy 38 kcal/mol, energy change 17 kcal/mol
3. Br.C=C1C(=C=C=C=O)N1C; activation energy 49 kcal/mol, energy change 38 kcal/mol
4. C=C1C(=C=C=C(O)Br)N1C; activation energy 72 kcal/mol, energy change 31 kcal/mol

* * *

Reactions of CO/C(C)=N/CNC(C)=O
1. C=NC(C)(OC)OC(C)=N; activation energy 47 kcal/mol, energy change 28 kcal/mol
2. CO/C(C)=N/C/N=C(\C)O; activation energy 48 kcal/mol, energy change 14 kcal/mol
3. COC1(C)NCN=C(C)O1; activation energy 50 kcal/mol, energy change 9 kcal/mol
4. C=C1NCNC(C)(OC)O1; activation energy 59 kcal/mol, energy change 24 kcal/mol
5. C.CO/C(C)=N/CN=C=O; activation energy 88 kcal/mol, energy change 17 kcal/mol
6. CO/C(C)=N/C=N.C[C]O; activation energy 102 kcal/mol, energy change 83 kcal/mol

* * *

Reactions of CNC1(C)C=CCCC1
1. CC1=CCCC=C1.CN; activation energy 71 kcal/mol, energy change 15 kcal/mol
2. C.CNC1=CC=CCC1; activation energy 73 kcal/mol, energy change 11 kcal/mol
3. C[C@]12CCC[C@H](CN1)C2; activation energy 98 kcal/mol, energy change -17 kcal/mol
4. C[C@]12CCCC[C@H]1CN2; activation energy 101 kcal/mol, energy change 2 kcal/mol

* * *

Reactions of CO/C(C[N+](=O)[O-])=N/CCO
1. CO/C(CON=O)=N/CCO; activation energy 66 kcal/mol, energy change 4 kcal/mol

* * *

Reactions of C=[B-]1C[O+]=C1C.O=C=C1CC=N1
1. C=[B-]1C(C)=[O+]CC(=O)C12CC=N2; activation energy 30 kcal/mol, energy change -58 kcal/mol

* * *

Reactions of BC(=O)N1CCC1=N
1. B/C(O)=N\CCC#N; activation energy 33 kcal/mol, energy change -13 kcal/mol